Calculated reactions, lowest barriers found (gas phase, no zero-point energy; relative to the pair in contact; products in contact; machine-learned potential)

Reactant: C=NC[N+](=O)[O-].C=[N+]([O-])[O-]
Product: C=NCN=O.O=[N+]([O-])C[O-]
Barrier: 31.5 ± 0.7 kcal/mol
Reaction energy: -4.4 ± 0.7 kcal/mol

Reactant: C=NC[N+](=O)[O-].C=[N+]([O-])[O-]
Product: C#[N+]CN([O-])[O-].C[N+](=O)[O-]
Barrier: 36.7 ± 0.7 kcal/mol
Reaction energy: 31.8 ± 0.7 kcal/mol

Reactant: C=NC[N+](=O)[O-].C=[N+]([O-])[O-]
Product: C=NCN=O.C=O.O=N[O-]
Barrier: 39.7 ± 2.1 kcal/mol
Reaction energy: -9.2 ± 0.7 kcal/mol

---

Reactant: C=S(=O)([O-])OC[Si](C)(C)C.F
Product: C[Si](C)(C)COS(C)(=O)([O-])F
Barrier: 14.3 ± 0.8 kcal/mol
Reaction energy: 10.3 ± 0.8 kcal/mol